Calculated reactions and barriers (electronic energies, gas phase; products apart; closed-shell steps only)

reactant: c1coc(C2=N[CH2:2][CH2:3][O:1]2)c1
product: c1coc(C(/N=[CH:2]\[CH3:3])=[O:1])c1
bonds: broken O1–C3, C2–H4; formed C3–H4
barrier: 282 ± 3 kJ/mol
reaction energy: 0 ± 3 kJ/mol

reactant: c1c[cH:2]c(C2=N[CH2:1]CO2)o1
product: C1=C[CH2:2]/C(=C2\N=[CH:1]CO2)O1
bonds: broken C1–H3; formed C2–H3
barrier: 407 ± 3 kJ/mol
reaction energy: +97 ± 3 kJ/mol

* * *

reactant: C#C[C@@H]1C[C@H](C)[C:1](C)([CH3:2])[O:3]1
product: C#C[C@H](C[C@H](C)[C:1](C)=[CH2:2])[OH:3]
bonds: broken C1–O3, C2–H4; formed O3–H4
barrier: 272 ± 2 kJ/mol
reaction energy: +64 ± 2 kJ/mol

reactant: CC1(C)O[C@H]([C:2]#[CH:1])C[C@@H]1[CH3:3]
product: CC1(C)O[C@H]2C[C@@H]1[CH2:3][C:2]2=[CH2:1]
bonds: broken C3–H4; formed C1–H4, C2–C3
barrier: 345 ± 9 kJ/mol
reaction energy: -102 ± 2 kJ/mol

reactant: C#C[C@@H:1]1[CH2:2][C@H](C)C(C)(C)[O:3]1
product: C#C/[CH:1]=[CH:2]/C(C)C(C)(C)[OH:3]
bonds: broken C1–O3, C2–H4; formed O3–H4
barrier: 350 ± 2 kJ/mol
reaction energy: +26 ± 2 kJ/mol

reactant: C#[C:1][C@H:2]1OC(C)(C)[C@@H](C)[CH2:3]1
product: C#[CH:1].CC1C(C)(C)O[CH:2]=[CH:3]1
bonds: broken C1–C2, C3–H4; formed C1–H4
barrier: 353 ± 2 kJ/mol
reaction energy: +97 ± 2 kJ/mol

reactant: C#C[C@@H:1]1C[C@H](C)[C:2](C)(C)[O:3]1
product: C#C[C:1](CC(C)[CH:2](C)C)=[O:3]
bonds: broken C1–H4, C2–O3; formed C2–H4
barrier: 372 ± 9 kJ/mol
reaction energy: +7 ± 2 kJ/mol

reactant: C#C[C@@H]1C[C@H:1](C)[C:2](C)([CH3:3])O1
product: C#CC(C[CH2:1]C)O[C:2](C)=[CH2:3]
bonds: broken C1–C2, C3–H4; formed C1–H4
barrier: 458 ± 2 kJ/mol
reaction energy: +72 ± 2 kJ/mol